Calculated reactions and barriers (gas phase, electronic energies; reactants and products apart; ±0.6 kcal/mol)

CS(=O)C[SH:1].[N+](#[CH:2])[O-:3] → CS(=O)C[S:1]/[CH:2]=N\[OH:3] (addition): broken S1-H4; formed S1-C2, H4-O3; activation energy 18 kcal/mol; reaction energy -34 kcal/mol

C#[N+:2][O-:3].C[S:1](=O)CS → C#[N:2].C[S:1](=O)(CS)=[O:3] (substitution at oxygen): broken N2-O3; formed S1-O3; activation energy 43 kcal/mol; reaction energy -64 kcal/mol